Easiest reactions found, calculated (gas phase, no zero-point energy; from a machine-learned potential, ±0.6 kcal/mol)

{
 "reactant": "ClC1=C2NCC=C2C1",
 "reactions_kcal_mol": [
  {
   "product": "C=C(Cl)C1=C=CCN1",
   "reaction_energy": 17.9,
   "barrier": 42.7,
   "type": "ring opening"
  },
  {
   "product": "C=C[C@@]12C[C@]1(Cl)C2=N",
   "reaction_energy": 14.9,
   "barrier": 46.3,
   "type": "[3,3] sigmatropic shift"
  },
  {
   "product": "ClC1CC2=C1NC=C2",
   "reaction_energy": -20.3,
   "barrier": 70.4,
   "type": "[1,5] hydrogen shift"
  },
  {
   "product": "Cl[C@@]12C[C@@]13CCN=C32",
   "reaction_energy": 34.3,
   "barrier": 83.3
  },
  {
   "product": "ClC1=C2NCCC2=C1",
   "reaction_energy": 32.0,
   "barrier": 87.8,
   "type": "[1,3] hydrogen shift"
  }
 ]
}